Isomers by computed energy, kcal/mol (gas phase, electronic energies; best shapes found; from a machine-learned potential, ±0.6 kcal/mol)

| isomer | energy |
|---|---|
| CN=C=C/C(=N/C)NN | 0.0 |
| CN=C=C=C(NC)NN | 10.9 |
| C/N=C(/C#CNC)NN | 15.6 |
| CNC#C[C-](NC)[NH+]=N | 28.5 |
| CN=C=C=C([N-]N)[NH2+]C | 37.7 |
| CN=C=C=C([N-]C)[NH2+]N | 42.7 |

---

| isomer | energy |
|---|---|
| NC1=CC1C[SiH2]O | 0.0 |
| N[C@]12C[C@H]1[C@@H](O)[SiH2]2 | 21.2 |
| NC1=C[C@H]1[C@@H](O)[SiH3] | 44.2 |
| N[C]/C=C\C(O)[SiH3] | 48.7 |

---

| isomer | energy |
|---|---|
| O=C(CO)N1COC(Br)S1 | 0.0 |
| OC/C(O)=N/COC(=S)Br | 2.4 |
| OCC1=NCOC(Br)SO1 | 17.6 |
| O[C@]1(N2CO[C@@H](Br)S2)CO1 | 29.6 |
| O/C=C(/O)N1COC(Br)S1 | 30.7 |
| [O-]/C(=C\O)[NH+]1COC(Br)S1 | 49.2 |

---

| isomer | energy |
|---|---|
| C[C@@H]1S[C@@H]2C[C@H]1S2 | 0.0 |
| CC(S)/C=C/C=S | 7.4 |
| C[C@H](S)[C@H]1C=CS1 | 10.8 |

---

| isomer | energy |
|---|---|
| O=C1C=CC(Cl)CC1 | 0.0 |
| OC1=C=CC(Cl)CC1 | 50.4 |
| OC1=C2CC2(Cl)CC1 | 57.5 |
| OC#C[C@H]1CC[C@H]1Cl | 61.6 |

---

| isomer | energy |
|---|---|
| N=CC(=N)/C(=C/O)C(=N)Cl | 0.0 |
| N=C=C1N[C@](N)(Cl)[C@H]1C=O | 23.6 |
| N=C=C1NC(N)(Cl)/C1=C\O | 27.9 |